Calculated start, saddle point and product (gas phase, electronic energies; ±1.4 kcal/mol)

CCCCP(F)SN1CC1 → C/C=N/SP(F)CCCC

Reactant (Å):
C -2.55 -1.54 1.36
C -1.95 -0.17 1.11
C -1.99 0.26 -0.36
C -1.27 -0.67 -1.34
P 0.53 -0.98 -1.19
F 0.55 -1.77 0.22
S 1.09 0.95 -0.67
N 2.79 0.80 -1.01
C 3.66 0.84 0.18
C 3.53 2.03 -0.70
H -3.56 -1.60 0.96
H -1.95 -2.33 0.89
H -2.59 -1.76 2.42
H -0.92 -0.15 1.47
H -2.50 0.58 1.69
H -3.04 0.32 -0.67
H -1.58 1.27 -0.46
H -1.72 -1.67 -1.32
H -1.39 -0.30 -2.36
H 4.53 0.21 0.11
H 3.17 0.88 1.14
H 4.31 2.27 -1.41
H 2.96 2.87 -0.32

Transition state (Å), 52.1 kcal/mol above it:
C -3.05 -1.23 1.22
C -2.23 0.03 0.99
C -2.10 0.40 -0.49
C -1.41 -0.64 -1.38
P 0.30 -1.22 -1.02
F 0.02 -1.98 0.36
S 1.07 0.62 -0.37
N 2.69 0.18 -0.35
C 4.90 1.11 0.28
C 3.53 1.26 -0.22
H -4.04 -1.15 0.76
H -2.55 -2.11 0.81
H -3.19 -1.41 2.29
H -1.24 -0.08 1.43
H -2.71 0.87 1.50
H -3.09 0.58 -0.90
H -1.56 1.35 -0.58
H -2.00 -1.56 -1.41
H -1.37 -0.27 -2.41
H 5.55 1.96 0.18
H 5.34 0.12 0.34
H 4.13 1.24 -1.20
H 3.11 2.26 -0.11

Product (Å), at -22.9 kcal/mol:
C -3.13 -1.12 1.41
C -2.33 0.13 1.09
C -2.16 0.37 -0.41
C -1.46 -0.75 -1.18
P 0.27 -1.24 -0.79
F 0.03 -1.83 0.69
S 1.02 0.67 -0.43
N 2.68 0.27 -0.60
C 4.96 1.03 -0.54
C 3.49 1.24 -0.41
H -4.10 -1.11 0.90
H -2.60 -2.03 1.11
H -3.32 -1.20 2.48
H -1.35 0.07 1.57
H -2.83 1.00 1.51
H -3.15 0.51 -0.85
H -1.62 1.30 -0.57
H -2.03 -1.68 -1.12
H -1.42 -0.49 -2.25
H 5.47 1.29 0.38
H 5.17 -0.01 -0.78
H 5.36 1.66 -1.33
H 3.15 2.25 -0.16

Changing bonds at start, saddle and product (Å; atoms numbered as listed): N8-C9 1.47, 2.48, 2.40; C10-H22 1.08, 1.16, 2.13; C9-H22 2.23, 1.68, 1.09